Calculated relative energies of isomers, kcal/mol (electronic energies, gas phase; best shapes found; ±0.7 kcal/mol)

C=C1OC(=S)C1=O  0.0
O=C1COC1=C=S  16.6
S=C1OC2=C1OC2  84.6

C/C(Br)=C(\C)CCC(N)=O  0.0
C[C@@H]1CCC(=N)O[C@]1(C)Br  1.6
C=C(Br)C(C)CCC(N)=O  2.6
C/C(Br)=C(\C)CCC(=N)O  11.9
C=C(Br)C(C)CCC(=N)O  15.2